Isomers, calculated energies in kJ/mol (gas phase, electronic energies; best shapes found; ±3 kJ/mol)

O=C(O)CC1=CCCC1B(O)O < O=C1C[C@H]2[C@@H](CC[C@H]2B(O)O)O1 < OB(O)C1CCC=C1C=C(O)O
0, 25, 85

CCC(=O)C(=C=S)CC < CCC(=O)CCC#CS < CCC1(O)CCC1=C=S < C/C=C(/O)CCC#CS
0, 85, 94, 129